[1,2] shift of a group, calculated barrier (gas phase, electronic energies; closed-shell steps only; machine-learned potential)

(barrier; kJ/mol)
- COC[C@@H]1N[C@@H]2C[C@H]1C2=S → COC[C@@H]1N[C@@H]2C[C@H]1[C]S2: 172 ± 9
- CN(S)C#CN → C/N=C(\S)[C]N: 178 ± 2
- C/C=C/NC(C)N=O → C/C=C/N/C=[N+](\C)[O-]: 237 ± 3
- P[C@@H]1N=N[C@@]2(Br)OC[C@@H]1O2 → P[N+]1=C[C@@H]2CO[C@](Br)([N-]1)O2: 180 ± 3
- OC1=C(Br)CC1O → O[C][C@@]1(Br)C[C@H]1O: 234 ± 2